Calculated reactions (electronic energies, gas phase)

product, barrier (kcal/mol)

CN(Br)C(O)(F)C(=O)O
CN(Br)C(=O)C(=O)O.F	32.5 ± 0.7  (loss of hydrogen fluoride)
CNBr.O=C(O)C(=O)F	40.2 ± 0.6
CN(Br)C(=O)F.O.[C-]#[O+]	47.4 ± 0.6
C=NBr.OC(O)=C(O)F	72.1 ± 0.7
CN(O)C(F)(Br)C(=O)O	72.7 ± 0.7

C[C@H](O)[C@@](C)(S)OCl
C[C@H](O)[C@](C)(Cl)OS	32.8 ± 0.8
CC(=O)C(C)O.SCl	39.6 ± 2.1
CC(=O)S.CC(O)Cl	41.9 ± 2.1
CO[C@](S)(Cl)[C@H](C)O	58.7 ± 0.6

C[C@H]1/C(=C/F)[C@@]1(C)C=S
C/C=C1/C(C)=CSC1F	26.2 ± 0.7  ([3,3] sigmatropic shift)
C=CC(=C/F)/C(C)=C/S	39.1 ± 0.6

C/C=C(\C)ON1C=CC1O
CC(=O)[C@H](C)N1C=C[C@@H]1O	21.2 ± 2.1  ([1,3] shift of a group)
C/C=C(\C)O/N=C/C=C\O	22.6 ± 0.7  (ring opening)
CC(=O)[C@H](C)[C@H]1C=N[C@H]1O	26.0 ± 0.7  ([3,3] sigmatropic shift)
CC[C@]1(C)O[C@@H]2C=CN2O1	49.0 ± 0.7

CC[C@]1(C)C(=O)[C@H]1O
CC/C(C)=C(/O)C=O	4.3 ± 0.3
CC/C(C)=C/O.[C-]#[O+]	33.3 ± 0.3  (retro-[2+1] cycloaddition)

COOC(=O)CBr
C=O.O=C(O)CBr	35.4 ± 0.5  (loss of formaldehyde)
COO/C(O)=C\Br	71.1 ± 0.5  ([1,3] hydrogen shift)
COOC1(Br)CO1	78.1 ± 0.5

C=C(N)/C(CF)=N\NS
C/C(N)=C(CF)\N=N\S	19.5 ± 0.7  ([1,5] hydrogen shift)
C=C(N)/C(CF)=[NH+]\N[S-]	35.9 ± 0.7  ([1,3] hydrogen shift)

C#CN1COCC1C(=O)Br
C#CN1COCC1Br.[C-]#[O+]	41.1 ± 0.9  (loss of carbon monoxide)
Br/C1=C/COCN=C=CO1	47.4 ± 0.7  ([3,3] sigmatropic shift)
C=C=[N+]1COC/C1=C(/[O-])Br	57.3 ± 0.7  ([1,4] hydrogen shift)
C#C/N=C/OC/C=C(\O)Br	63.1 ± 0.7
O=C1C=C(Br)N2COCC12	66.0 ± 0.7
C=C=NCO/C=C\C(=O)Br	66.3 ± 0.7
C#CN1COC/C1=C(\O)Br	76.0 ± 0.7  ([1,3] hydrogen shift)